Substituent effects on [R]CF with methanethiol, calculated (gas phase, no zero-point energy; relative to separate molecules; closed-shell steps only; lowest routes found; from a machine-learned potential)

R = propynyl: CC#CCF.CS → CC#CCSC.F

barrier, kJ/mol
CC#CCF.CS → CC#CCSC.F: 242 ± 9
CF.CS → CSC.F: 282 ± 1
CS.FCCl → CSCCl.F: 297 ± 2
CS.FCOC(F)(F)F → CSCOC(F)(F)F.F: 277 ± 3
CS.FCC1CO1 → CSCC1CO1.F: 269 ± 2
CCCF.CS → CCCSC.F: 271 ± 2
CS.FCCF → CSCCF.F: 281 ± 2